Calculated reactions (electronic energies, gas phase; relative to separate molecules; closed-shell steps only)

From N#CSCC#CF
- C=C=C(F)N=C=S: barrier 0.94 ± 0.02 eV  ([3,3] sigmatropic shift)
- C=C=C(F)SC#N: barrier 2.04 ± 0.02 eV  ([1,3] shift of a group)
- FC1=C(N=C=S)C1: barrier 2.67 ± 0.02 eV

From CSC[C@@H]1C[C@@H]1Br
- CSC/C=C\CBr: barrier 2.10 ± 0.09 eV
- C=C(CBr)CSC: barrier 3.12 ± 0.09 eV
- Br.CSCC1C=C1: barrier 3.33 ± 0.02 eV  (loss of hydrogen bromide)
- C=C1CC1Br.CS: barrier 3.56 ± 0.02 eV  (loss of methanethiol)

From C#CC(S)N=N.NSCC1CN1
- N=N[C@@H](S)/C=C\NSC[C@@H]1CN1: barrier 3.23 ± 0.04 eV  (addition)